Lowest calculated barriers found (electronic energies, gas phase; relative to separate molecules; products apart, ions in contact; closed-shell steps only)

C=C(C)/C(S)=C(\C)F

| product | barrier (kcal/mol) | reaction energy (kcal/mol) |
|---|---|---|
| CC1=C(S)C(C)(F)C1 | 36.2 ± 0.6 | +0.4 ± 0.6 |
| C=C(F)C(S)=C(C)C | 41.0 ± 0.6 | +1.2 ± 0.6 |
| CC(C)=C1SC1(C)F | 43.4 ± 0.6 | +2.8 ± 0.6 |
| C=C=C(S)C(=C)C.F | 70.9 ± 0.6 | +26.0 ± 0.6 |
| CC(F)=C=C(C)CS | 76.0 ± 2.1 | +15.4 ± 0.6 |

CNB(C)C#COC

| product | barrier (kcal/mol) | reaction energy (kcal/mol) |
|---|---|---|
| CNB(C)C(C)=C=O | 51.4 ± 2.1 | -39.8 ± 0.6 |
| C=[O+]/[C-]=C/B(C)NC | 69.5 ± 0.6 | +50.8 ± 0.6 |
| C#CB(C)NC.C=O | 78.8 ± 2.1 | +6.4 ± 0.6 |

CC1=C(Cl)CC[C@@](C)(F)[C@H]1N

| product | barrier (kcal/mol) | reaction energy (kcal/mol) |
|---|---|---|
| CC1=CCC(Cl)=C(C)C1N.F | 62.9 ± 0.8 | +15.8 ± 0.8 |
| C/C(=C/N)C(Cl)C/C=C(\C)F | 95.5 ± 2.1 | +22.6 ± 0.8 |
| C/C=C(\Cl)CCC(C)(F)C=N | 105.0 ± 0.8 | +20.2 ± 0.8 |
| C/C(C=N)=C(\Cl)CCC(C)F | 109.4 ± 0.8 | +18.0 ± 0.8 |

CN[C@@](C)(N)OC#C[C@@H](C)O

| product | barrier (kcal/mol) | reaction energy (kcal/mol) |
|---|---|---|
| C/N=C(/C)OC#CC(C)O.N | 64.7 ± 0.8 | +16.8 ± 0.8 |

C=CN(C)C(C)(Br)C#CBr

| product | barrier (kcal/mol) | reaction energy (kcal/mol) |
|---|---|---|
| Br.C=CN(C)C(=C)C#CBr | 20.8 ± 0.7 | +16.5 ± 0.7 |
| C/N=C/CC(Br)=C=C(C)Br | 34.2 ± 0.7 | -14.7 ± 0.7 |
| C=C=NC.CC(Br)=C=CBr | 60.6 ± 0.7 | +18.1 ± 0.7 |
| C=CN=C.CC(Br)=C=CBr | 60.7 ± 0.7 | +13.2 ± 0.7 |

CCC1=CC1O.COSC

| product | barrier (kcal/mol) | reaction energy (kcal/mol) |
|---|---|---|
| CC[C@@]1(C)[C@@H](O)[C@@H]1OSC | 66.4 ± 0.7 | -44.6 ± 0.7 |

C=C=C(C)/C=C/F

| product | barrier (kcal/mol) | reaction energy (kcal/mol) |
|---|---|---|
| C=C1C(C)=CC1F | 31.7 ± 0.5 | -6.2 ± 0.5 |
| CC1=CC(F)C=C1 | 70.8 ± 0.5 | -27.0 ± 0.5 |
| C=C1C/C1=C\CF | 75.0 ± 2.1 | +18.0 ± 0.5 |
| C#CC(C)=C=C.F | 77.7 ± 0.5 | +26.2 ± 0.5 |
| C#CF.CC#CC | 88.5 ± 0.5 | +54.2 ± 0.5 |

FC1=CCN=N1.N/C(Br)=C\O

| product | barrier (kcal/mol) | reaction energy (kcal/mol) |
|---|---|---|
| NC(Br)(C=O)N1CC=C(F)N1 | 20.0 ± 0.8 | -17.6 ± 0.8 |
| N[C@@]1(Br)[C@@H](O)[C@@H]2CN1N=C2F | 20.9 ± 0.8 | -24.9 ± 0.8 |
| N[C@@]1(Br)[C@@H]2CN(N=C2F)[C@H]1O | 22.7 ± 0.8 | -28.3 ± 0.8 |
| N=C(Br)C(O)N1CC=C(F)N1 | 28.1 ± 0.8 | -13.0 ± 0.8 |

C=C1[C@@H](NCC)[C@H]1[SiH2]O

| product | barrier (kcal/mol) | reaction energy (kcal/mol) |
|---|---|---|
| CC/N=C/C(C)=C/[SiH2]O | 29.9 ± 0.6 | -24.2 ± 0.6 |
| C=CC(/C=[SiH]\O)NCC | 59.4 ± 2.1 | +6.7 ± 0.6 |
| C=C/C(=C/[SiH2]O)NCC | 75.9 ± 0.6 | -19.2 ± 0.6 |

NCC=[N+]([O-])[O-]

| product | barrier (kcal/mol) | reaction energy (kcal/mol) |
|---|---|---|
| N=C/C=N/[O-].O | 43.0 ± 0.4 | -25.7 ± 0.4 |
| NC[C]N([O-])O | 50.5 ± 0.4 | +32.3 ± 0.4 |
| C=CN.O=N[O-] | 67.4 ± 0.4 | -12.5 ± 0.4 |
| O=N[O-].[CH-]1C[NH2+]1 | 72.7 ± 2.0 | +48.4 ± 0.4 |

Cc1ccnc(Br)c1N

| product | barrier (kcal/mol) | reaction energy (kcal/mol) |
|---|---|---|
| CC1C=CN=C(Br)C1=N | 87.4 ± 0.6 | +31.0 ± 0.6 |
| C[C@@]12C=CN=C(Br)[C@@H]1N2 | 90.0 ± 2.1 | +46.0 ± 0.6 |
| CC1=CCN=C(Br)C1=N | 104.5 ± 0.7 | +24.9 ± 0.6 |
| C=C1C=CNC(Br)=C1N | 106.6 ± 0.6 | +25.3 ± 0.6 |

C=CC(CO)=C(C)C

| product | barrier (kcal/mol) | reaction energy (kcal/mol) |
|---|---|---|
| C=C(C)/C(=C\C)CO | 39.8 ± 0.4 | +0.1 ± 0.3 |
| C=CC1(C(C)C)CO1 | 70.8 ± 0.4 | +10.2 ± 0.3 |
| CC(C)=C1CCOC1 | 72.6 ± 0.3 | -8.8 ± 0.3 |
| C=CC=C(C)C.C=O | 84.5 ± 2.0 | +16.4 ± 0.3 |